Calculated reactions, lowest barriers found (electronic energies, gas phase; closed-shell steps only; from a machine-learned potential, ±0.6 kcal/mol)

C[C@@H]1NCC=N[C@@H]1N

| product | reaction energy (kcal/mol) | barrier (kcal/mol) | kind |
|---|---|---|---|
| CC(C=N)NCC=N | 13.1 | 58.9 |  |